Lowest calculated barriers found (electronic energies, gas phase; reactants and products apart; closed-shell steps only)

reactant: C/C=C(\C)BO
product: B=O.C/C=C\C
barrier: 62.2 ± 0.5 kcal/mol
reaction energy: 16.1 ± 0.4 kcal/mol

reactant: C/C=C(\C)BO
product: CCC1(C)BO1
barrier: 64.7 ± 0.5 kcal/mol
reaction energy: 27.5 ± 0.4 kcal/mol

reactant: C/C=C(\C)BO
product: C=CC(=C)BO.[H][H]
barrier: 67.6 ± 0.4 kcal/mol
reaction energy: 36.6 ± 0.4 kcal/mol

* * *

reactant: C[O+]=C=N[B-](F)(F)F
product: CO/C(F)=N/B(F)F
barrier: 31.1 ± 0.6 kcal/mol
reaction energy: 3.1 ± 0.6 kcal/mol

reactant: C[O+]=C=N[B-](F)(F)F
product: CN(C#[O+])[B-](F)(F)F
barrier: 56.2 ± 0.6 kcal/mol
reaction energy: -25.6 ± 0.6 kcal/mol

reactant: C[O+]=C=N[B-](F)(F)F
product: C=O.[NH+]#C[B-](F)(F)F
barrier: 82.3 ± 0.6 kcal/mol
reaction energy: 23.5 ± 0.6 kcal/mol

* * *

reactant: C[C@H](Cl)[C@]1(C)CO1
product: C=CC1(C)CO1.Cl
barrier: 56.9 ± 0.5 kcal/mol
reaction energy: 20.1 ± 0.5 kcal/mol

reactant: C[C@H](Cl)[C@]1(C)CO1
product: C=C(CO)C(C)Cl
barrier: 61.9 ± 0.5 kcal/mol
reaction energy: -6.8 ± 0.5 kcal/mol

reactant: C[C@H](Cl)[C@]1(C)CO1
product: C/C(Cl)=C(/C)CO
barrier: 63.5 ± 0.5 kcal/mol
reaction energy: -8.1 ± 0.5 kcal/mol

reactant: C[C@H](Cl)[C@]1(C)CO1
product: C=CC(C)(Cl)CO
barrier: 66.6 ± 0.5 kcal/mol
reaction energy: -8.1 ± 0.5 kcal/mol

reactant: C[C@H](Cl)[C@]1(C)CO1
product: C=O.CC(C)=CCl
barrier: 87.2 ± 0.5 kcal/mol
reaction energy: 10.9 ± 0.5 kcal/mol

* * *

reactant: COC1CC(=O)CN1
product: CO.O=C1CC=NC1
barrier: 55.4 ± 0.6 kcal/mol
reaction energy: 14.7 ± 0.6 kcal/mol

reactant: COC1CC(=O)CN1
product: CO/C=N/CC(C)=O
barrier: 62.9 ± 0.6 kcal/mol
reaction energy: 3.4 ± 0.6 kcal/mol

reactant: COC1CC(=O)CN1
product: COC1CC(O)=CN1
barrier: 78.2 ± 0.6 kcal/mol
reaction energy: 13.0 ± 0.6 kcal/mol

reactant: COC1CC(=O)CN1
product: COC1C=C(O)CN1
barrier: 79.8 ± 0.6 kcal/mol
reaction energy: 11.7 ± 0.6 kcal/mol

reactant: COC1CC(=O)CN1
product: CO[C@H]1C[C@@]2(O)CN12
barrier: 83.6 ± 0.6 kcal/mol
reaction energy: 40.5 ± 0.6 kcal/mol

reactant: COC1CC(=O)CN1
product: C=NC(CC=O)OC
barrier: 94.9 ± 2.1 kcal/mol
reaction energy: 20.0 ± 0.6 kcal/mol

* * *

reactant: CCC(C)(S)S.N=C1C[C@H]2C[C@@H]12
product: CC[C@@](C)(S)SC[C@H]1C[C@H]1[C]N
barrier: 72.3 ± 0.9 kcal/mol
reaction energy: 6.8 ± 0.8 kcal/mol

* * *

reactant: CCNC(=O)F.NC1=C(O)CC1
product: CCNC(O)(F)OC1=C(N)CC1
barrier: 34.6 ± 0.8 kcal/mol
reaction energy: 0.9 ± 0.8 kcal/mol

reactant: CCNC(=O)F.NC1=C(O)CC1
product: CCN[C@H](F)O[C@@]1(O)CC=C1N
barrier: 56.9 ± 0.8 kcal/mol
reaction energy: 8.7 ± 0.8 kcal/mol

* * *

reactant: C[C@H]1C[C@@](C)(N)CO1
product: C=CCC(C)(N)CO
barrier: 66.4 ± 0.6 kcal/mol
reaction energy: 11.0 ± 0.6 kcal/mol

reactant: C[C@H]1C[C@@](C)(N)CO1
product: C=C1COC(C)C1.N
barrier: 75.9 ± 0.6 kcal/mol
reaction energy: 17.7 ± 0.6 kcal/mol

reactant: C[C@H]1C[C@@](C)(N)CO1
product: C/C=C\C(C)(N)CO
barrier: 87.2 ± 0.6 kcal/mol
reaction energy: 13.0 ± 0.6 kcal/mol

reactant: C[C@H]1C[C@@](C)(N)CO1
product: CCCC(C)(N)C=O
barrier: 89.2 ± 2.1 kcal/mol
reaction energy: 0.4 ± 0.6 kcal/mol

reactant: C[C@H]1C[C@@](C)(N)CO1
product: CC(=N)COC(C)C
barrier: 96.4 ± 0.6 kcal/mol
reaction energy: 9.8 ± 0.6 kcal/mol

reactant: C[C@H]1C[C@@](C)(N)CO1
product: COC(C)CC(C)=N
barrier: 96.9 ± 0.6 kcal/mol
reaction energy: 12.3 ± 0.6 kcal/mol

* * *

reactant: C/C(N)=C(/O)C(C)O
product: C.C=C(N)/C(O)=C/O
barrier: 77.7 ± 0.6 kcal/mol
reaction energy: 18.2 ± 0.6 kcal/mol

reactant: C/C(N)=C(/O)C(C)O
product: C.C/C(N)=C(/O)C=O
barrier: 88.9 ± 0.6 kcal/mol
reaction energy: 1.3 ± 0.6 kcal/mol

reactant: C/C(N)=C(/O)C(C)O
product: CC(N)=C=C(C)O.O
barrier: 89.9 ± 0.6 kcal/mol
reaction energy: 25.9 ± 0.6 kcal/mol